Isomers, calculated energies in kcal/mol (electronic energies, gas phase; best shapes found)

BN(C(N)=O)/C(P)=C(\C)OC  0.0
C=C(OC)C(=P)[BH2-]/[NH+]=C(/N)O  14.4 ± 0.8
C=C(OC)C1(P)[BH2-]/[N+]1=C(\N)O  28.1 ± 0.8

C=C1OCP(C)O1  0.0
CP(C=C=O)CO  12.4 ± 0.5
C#COP(C)CO  41.2 ± 0.5
CP1COC[C]O1  58.7 ± 0.5

C#CCCC(=O)OCCC(=O)O  0.0
C#CCCC(=O)OC(=O)CCO  14.5 ± 0.5
O=C1CC=C=CC(O)(CCO)O1  29.7 ± 0.5
C=C=COC(=C)OC(=O)CCO  44.7 ± 0.5

CCC1(C)OPCS1  0.0
CCC(C)[S+]1CP1[O-]  2.5 ± 0.6
C/C=C(\C)SCPO  12.0 ± 0.6
C=C(CC)SCPO  14.4 ± 0.6
C=POC(C)(S)CC  17.9 ± 0.6
C/C=C(\C)OPCS  22.5 ± 0.6
CCC(C)(O)SC=P  27.5 ± 0.6

CCO[C@@H](N)[C@](C)(N)SC  0.0
CCN[C@](C)(SC)[C@H](N)O  0.2 ± 0.7
CCO[C@@H](N)[C@@](C)([S-])[NH2+]C  19.2 ± 0.7

NC(=O)CC(=O)OC(=O)CC(F)(F)F  0.0
N=C(O)CC(=O)OC(=O)CC(F)(F)F  14.1 ± 1.0
NC(=O)/C=C(/O)OC(=O)CC(F)(F)F  16.4 ± 1.0
NC(=O)CC(=O)O/C(O)=C\C(F)(F)F  17.0 ± 1.0

COC1=CCOCC1C  0.0
C=C[C@@H](OC)[C@H](C)C=O  7.5 ± 0.4
C=C(C)/C(=C\CO)OC  13.3 ± 0.4

C=CC(C)N(C)C=O  0.0
C=C(C=O)C(C)NC  10.7 ± 0.6
C=NC(C)/C(C)=C/O  15.0 ± 0.6
C=C1[C@@H](C)N(C)[C@H]1O  22.3 ± 0.6

CCCC(=O)OC(=O)CC(C)O  0.0
CCCC(=O)OC(=O)CCCO  4.0 ± 0.5
O=CCCCOC(=O)CCCO  16.5 ± 0.5

N#CC/B=C(/F)N=C=O  0.0
C=C1B2C(F)=NC(=O)N21  1.9 ± 0.7
O=C1N=C(F)B2CC2=N1  30.8 ± 0.7